Calculated reaction energies (gas phase, no zero-point energy; ±3 kJ/mol)

reactant: CN1COC2[CH2:1][O:2]C(Cl)=[C:3]21
product: CN1CO[C@@H]2[CH2:1][C@@:3]21C(Cl)=[O:2]
bonds: broken C1–O2; formed C1–C3
reaction energy: -47 kJ/mol

reactant: CN1C2=[C:4](Cl)OC[CH:3]2[O:2][CH2:1]1
product: CN(C1=[CH:3]CO[CH:4]1Cl)[CH:1]=[O:2]
bonds: broken C1–H5, O2–C3; formed C4–H5
reaction energy: -138 kJ/mol